Calculated reactions (gas phase, electronic energies; closed-shell steps only)

Start: CNC(=O)CCO
  C=C(O)NC.C=O   barrier 47.0 ± 0.5 kcal/mol  (loss of formaldehyde)
  C/N=C(/O)CCO   barrier 48.5 ± 0.5 kcal/mol  ([1,3] hydrogen shift)
  CNC1(O)CCO1   barrier 52.2 ± 0.5 kcal/mol
  CN.O=C1CCO1   barrier 57.5 ± 0.5 kcal/mol  (loss of methylamine)
  C=CC(=O)NC.O   barrier 60.9 ± 0.5 kcal/mol  (loss of water)
  CN/C(O)=C\CO   barrier 65.2 ± 0.5 kcal/mol  ([1,3] hydrogen shift)
  CCO.CN=C=O   barrier 89.2 ± 0.5 kcal/mol  (loss of ethanol)
  C=O.CNC(C)=O   barrier 95.6 ± 0.5 kcal/mol  (loss of formaldehyde)

Start: COCNC(=O)CON=O
  COCNC(=O)C=O.N=O   barrier 44.6 ± 0.7 kcal/mol
  COCN(N=O)C(=O)CO   barrier 46.2 ± 0.7 kcal/mol
  COC/N=C(/O)CON=O   barrier 54.4 ± 0.7 kcal/mol  ([1,3] hydrogen shift)
  C=NC(=O)CON=O.CO   barrier 56.0 ± 0.7 kcal/mol  (loss of methanol)
  COCNC(=O)C(O)N=O   barrier 74.4 ± 2.1 kcal/mol
  COC[NH2+]/C([O-])=C/ON=O   barrier 78.4 ± 0.7 kcal/mol  ([1,3] hydrogen shift)

Start: NC(=O)CNC(=O)CON=O
  NC(=O)CN(N=O)C(=O)CO   barrier 44.2 ± 0.8 kcal/mol
  N=O.NC(=O)CNC(=O)C=O   barrier 44.5 ± 0.8 kcal/mol
  N=C(O)CNC(=O)CON=O   barrier 48.8 ± 0.8 kcal/mol  ([1,3] hydrogen shift)
  NC1=CNC(O)(CON=O)O1   barrier 53.7 ± 0.8 kcal/mol
  O=NOCC1(O)NCC(=O)N1   barrier 54.1 ± 0.8 kcal/mol
  CNC(=O)CON=O.N=C=O   barrier 89.0 ± 0.8 kcal/mol  (loss of isocyanic acid)

Start: CC(=O)NCNC(=O)CON=O
  C=NC(C)=O.N=C(O)CON=O   barrier 47.9 ± 0.8 kcal/mol
  C.O=C=NCNC(=O)CON=O   barrier 88.8 ± 0.8 kcal/mol  (loss of methane)

Start: CS[C@]1(C)C[C@]1(C)C1CC1
  C=C(CC(C)C1CC1)SC   barrier 66.9 ± 2.1 kcal/mol
  C/C=C/[C@@]1(C)C[C@@]1(C)SC   barrier 68.9 ± 2.1 kcal/mol
  C=C1CC1(C)C1CC1.CS   barrier 80.8 ± 0.8 kcal/mol  (loss of methanethiol)

Start: CC(=O)CNC(=O)CC(C)C
  CC(C)CC1=NCC(C)(O)O1   barrier 45.7 ± 0.8 kcal/mol
  C=C1CNC(O)(CC(C)C)O1   barrier 52.6 ± 0.8 kcal/mol
  CC(=O)C[NH2+]/C([O-])=C/C(C)C   barrier 76.8 ± 0.8 kcal/mol  ([1,3] hydrogen shift)
  CC(=O)CN=C=O.CC(C)C   barrier 88.7 ± 0.8 kcal/mol
  C.CC(C)CC(=O)NC=C=O   barrier 95.0 ± 0.8 kcal/mol  (loss of methane)